Loss of hydrogen bromide, calculated (gas phase, no zero-point energy; products apart; closed-shell steps only)

barrier, reaction energy in kJ/mol
C[C@H]1CN(C)C[C@@H]1Br>>Br.CC1=CCN(C)C1  226 ± 2  83 ± 2
CCC1=C=C(O)OC(S)(Br)N1>>Br.CCC1=C=C(O)OC(=S)N1  42 ± 3  -15 ± 3
C[C@H]1CCC2=N[C@@H]1C[C@]2(C)Br>>Br.CC1=C[C@H]2N=C1CC[C@@H]2C  179 ± 3  67 ± 3
O=C1NCC(Br)O1>>Br.O=c1[nH]cco1  190 ± 2  63 ± 2
N=CC(=S)CCBr>>Br.C=CC(=S)C=N  244 ± 2  80 ± 2
C/C=C(/OC)[C@H](C)C[C@H](F)Br>>Br.C/C=C(/OC)C(C)/C=C\F  234 ± 3  90 ± 3
OC(Br)N=S>>Br.N1=S2OC12  220 ± 8  51 ± 8
C[SiH2]CBr>>Br.C=[SiH]C  289 ± 11  161 ± 1
O=NC1OCC=C1CBr>>Br.C=C1C=COC1N=O  255 ± 3  63 ± 3
CNC(C)(Br)C=N>>Br.CNC(C)=C=N  142 ± 2  143 ± 2
CC(Br)(CN)C(=S)OCS>>Br.C=C(CN)C(=S)OCS  209 ± 3  83 ± 3
CNC1=CNOC1Br>>Br.CNc1cnoc1  77 ± 3  -25 ± 2